Calculated reactions, lowest barriers found (gas phase, electronic energies; reactants and products apart; closed-shell steps only)

reactant: CO/C(CC(C)S)=C(/C)S
product: CO[C@@]1([C@H](C)S)C[C@H](C)S1
barrier: 45.4 ± 0.7 kcal/mol
reaction energy: -4.5 ± 0.7 kcal/mol

reactant: CO/C(CC(C)S)=C(/C)S
product: CS/C(C)=C(\O)CC(C)S
barrier: 53.3 ± 2.1 kcal/mol
reaction energy: -14.4 ± 0.7 kcal/mol

reactant: CO/C(CC(C)S)=C(/C)S
product: C/C=C/C(OC)=C(\C)S.S
barrier: 69.7 ± 0.7 kcal/mol
reaction energy: 17.4 ± 0.7 kcal/mol

reactant: CO/C(CC(C)S)=C(/C)S
product: CC=S.CO/C(C)=C(/C)S
barrier: 77.7 ± 0.7 kcal/mol
reaction energy: 23.4 ± 0.7 kcal/mol

reactant: CO/C(CC(C)S)=C(/C)S
product: CC(S)=C=CC(C)S.CO
barrier: 81.6 ± 0.7 kcal/mol
reaction energy: 30.9 ± 0.7 kcal/mol

reactant: CO/C(CC(C)S)=C(/C)S
product: C=C=C(CC(C)S)OC.S
barrier: 92.3 ± 0.7 kcal/mol
reaction energy: 34.6 ± 0.7 kcal/mol

reactant: C[C@@]12CCN1CO[C@@](C)(Br)C2
product: C=C.CC1=NCOC(C)(Br)C1
barrier: 68.6 ± 2.1 kcal/mol
reaction energy: 11.1 ± 0.8 kcal/mol

reactant: C[C@@]12CCN1CO[C@@](C)(Br)C2
product: C=C1CCNCOC(C)(Br)C1
barrier: 71.9 ± 0.8 kcal/mol
reaction energy: 1.2 ± 0.8 kcal/mol

reactant: C[C@@]12CCN1CO[C@@](C)(Br)C2
product: C=C(Br)OCN1CCC1(C)C
barrier: 118.9 ± 0.8 kcal/mol
reaction energy: 26.8 ± 0.8 kcal/mol

reactant: N=C(N)C(=O)F.Nn1ccoc1=S
product: F.N=C(N)C(=O)Nn1ccoc1=S
barrier: 30.4 ± 0.9 kcal/mol
reaction energy: -8.6 ± 0.9 kcal/mol

reactant: N=C(N)C(=O)F.Nn1ccoc1=S
product: N=C(NC1CN(N)C(=S)O1)C(=O)F
barrier: 36.4 ± 0.9 kcal/mol
reaction energy: -14.2 ± 0.9 kcal/mol

reactant: N=C(N)C(=O)F.Nn1ccoc1=S
product: N=CN.O=C(F)Nn1ccoc1=S
barrier: 77.5 ± 0.9 kcal/mol
reaction energy: -0.1 ± 0.9 kcal/mol